Computed reactions, easiest found (gas phase, electronic energies; reactants and products apart; closed-shell steps only)

{"reactant": "C=CCCO[P+](O)(O)O[BH-](C)C", "reactions_kj_mol": [{"product": "CB(C)OP1(O)(O)CCCCO1", "reaction_energy": -110, "barrier": 248, "error": 4}]}

* * *

{"reactant": "CC(=O)C(O)(O)C(C)(C)O", "reactions_kj_mol": [{"product": "CC(C)=O.CC(O)=C(O)O", "reaction_energy": 112, "barrier": 165, "error": 2, "type": "loss of acetone"}, {"product": "CC(=O)C(=O)C(C)(C)O.O", "reaction_energy": 50, "barrier": 187, "error": 2, "type": "loss of water"}, {"product": "CC1(C)OC(C)(O)C1(O)O", "reaction_energy": 42, "barrier": 195, "error": 2}, {"product": "C.CC(=O)C(O)(O)C(C)=O", "reaction_energy": 41, "barrier": 369, "error": 2, "type": "loss of methane"}]}

* * *

{"reactant": "CCC(N)/C(C)=C/CO", "reactions_kj_mol": [{"product": "C=C(C)C(N)CC.C=O", "reaction_energy": 72, "barrier": 307, "error": 3, "type": "loss of formaldehyde"}, {"product": "CC[C@H](N)[C@H](C)[C@H]1CO1", "reaction_energy": 44, "barrier": 311, "error": 3}, {"product": "C=CC(=C)C(N)CC.O", "reaction_energy": 40, "barrier": 312, "error": 3, "type": "loss of water"}, {"product": "CC[C@H]1N[C@]1(C)CCO", "reaction_energy": 35, "barrier": 317, "error": 3}, {"product": "C=C=C(C)C(N)CC.O", "reaction_energy": 86, "barrier": 334, "error": 3, "type": "loss of water"}, {"product": "C=C/C(C)=C(\\N)CC.O", "reaction_energy": 10, "barrier": 344, "error": 3, "type": "loss of water"}]}

* * *

{"reactant": "COP(=O)(CCCSC)OC", "reactions_kj_mol": [{"product": "COP(O)(=CCCSC)OC", "reaction_energy": 180, "barrier": 278, "error": 3, "type": "[1,3] hydrogen shift"}, {"product": "C=CCP(=O)(OC)OC.CS", "reaction_energy": 97, "barrier": 323, "error": 3, "type": "loss of methanethiol"}, {"product": "COP1(O)(OC)CC1CSC", "reaction_energy": 236, "barrier": 326, "error": 3}, {"product": "C=S.CCCP(=O)(OC)OC", "reaction_energy": 103, "barrier": 327, "error": 9}, {"product": "C=O.CO[PH](=O)CCCSC", "reaction_energy": 190, "barrier": 412, "error": 3, "type": "loss of formaldehyde"}]}

* * *

{"reactant": "CC(C)(C)CCCBr", "reactions_kj_mol": [{"product": "Br.C=CCC(C)(C)C", "reaction_energy": 87, "barrier": 237, "error": 3, "type": "loss of hydrogen bromide"}, {"product": "Br.CC1(C)CCCC1", "reaction_energy": 24, "barrier": 313, "error": 3, "type": "loss of hydrogen bromide"}, {"product": "C=CC(C)(C)C.CBr", "reaction_energy": 104, "barrier": 390, "error": 9, "type": "loss of bromomethane"}, {"product": "C=CCBr.CC(C)C", "reaction_energy": 105, "barrier": 448, "error": 2}]}

* * *

{"reactant": "CS(=O)CCCB(O)O", "reactions_kj_mol": [{"product": "C=CCB(O)O.CSO", "reaction_energy": 73, "barrier": 169, "error": 3}, {"product": "[CH2-][S+](O)CCCB(O)O", "reaction_energy": 111, "barrier": 205, "error": 3, "type": "[1,3] hydrogen shift"}, {"product": "C[S+](O)[CH-]CCB(O)O", "reaction_energy": 126, "barrier": 222, "error": 3, "type": "[1,3] hydrogen shift"}, {"product": "C[S+](O)CCC=[B-](O)O", "reaction_energy": 212, "barrier": 223, "error": 3, "type": "[1,5] hydrogen shift"}, {"product": "C=C.[CH2-][S+](C)OB(O)O", "reaction_energy": 102, "barrier": 247, "error": 3, "type": "loss of ethylene"}, {"product": "C=CB(O)O.[CH2-][S+](C)O", "reaction_energy": 210, "barrier": 313, "error": 3}, {"product": "[CH2-][S+](C)OCCB(O)O", "reaction_energy": 136, "barrier": 366, "error": 3, "type": "[1,3] shift of a group"}]}

* * *

{"reactant": "NCCCOc1ccccc1", "reactions_kj_mol": [{"product": "C=CCN.O=C1C=CC=CC1", "reaction_energy": 146, "barrier": 248, "error": 3}, {"product": "C1=C[C@H]2NCCCO[C@@H]2C=C1", "reaction_energy": 121, "barrier": 343, "error": 3}, {"product": "NCCC=O.c1ccccc1", "reaction_energy": 28, "barrier": 440, "error": 4}, {"product": "C=N.CCOc1ccccc1", "reaction_energy": 90, "barrier": 448, "error": 3}, {"product": "NCCCOC1=CC=C=CC1", "reaction_energy": 315, "barrier": 468, "error": 3}]}

* * *

{"reactant": "CCC(S)B(C)O", "reactions_kj_mol": [{"product": "C.CCC1SB1O", "reaction_energy": 54, "barrier": 208, "error": 2, "type": "loss of methane"}, {"product": "C/C=C/S.CBO", "reaction_energy": 138, "barrier": 221, "error": 2}, {"product": "CBO.CCC=S", "reaction_energy": 134, "barrier": 229, "error": 2}, {"product": "C/C=C/B(C)O.S", "reaction_energy": 78, "barrier": 289, "error": 2, "type": "loss of hydrogen sulfide"}, {"product": "C.CC/C(S)=B/O", "reaction_energy": 218, "barrier": 325, "error": 2, "type": "loss of methane"}]}

* * *

{"reactant": "C=C(CO)C(C)=O", "reactions_kj_mol": [{"product": "C=C=C(C)O.C=O", "reaction_energy": 200, "barrier": 231, "error": 1, "type": "loss of formaldehyde"}, {"product": "C=C(O)C(=C)CO", "reaction_energy": 53, "barrier": 288, "error": 1, "type": "[1,3] hydrogen shift"}, {"product": "CC1(CO)CC1=O", "reaction_energy": 109, "barrier": 307, "error": 1}, {"product": "CC(=O)C1(C)CO1", "reaction_energy": 42, "barrier": 307, "error": 1}, {"product": "C.C=C1COC1=O", "reaction_energy": 64, "barrier": 368, "error": 1, "type": "loss of methane"}]}

* * *

{"reactant": "C=C1OC1CF.CN1CCB1O", "reactions_kj_mol": [{"product": "C=C1CCN(C)B(O)OC1CF", "reaction_energy": -367, "barrier": 229, "error": 4}]}

* * *

{"reactant": "CC1=C(N)C1=S.CN1C=C1CF", "reactions_kj_mol": [{"product": "CC1=C(NC2(CF)[CH-][NH+]2C)C1=S", "reaction_energy": -77, "barrier": 29, "error": 4, "type": "addition"}]}

* * *

{"reactant": "NC(=O)CCCCCO", "reactions_kj_mol": [{"product": "N=C(O)CCCCCO", "reaction_energy": 48, "barrier": 191, "error": 3, "type": "[1,3] hydrogen shift"}, {"product": "C=CCCCC(N)=O.O", "reaction_energy": 49, "barrier": 297, "error": 3, "type": "loss of water"}, {"product": "N/C(O)=C/CCCCO", "reaction_energy": 102, "barrier": 302, "error": 3, "type": "[1,3] hydrogen shift"}, {"product": "N.O=C=CCCCCO", "reaction_energy": 161, "barrier": 322, "error": 3, "type": "loss of ammonia"}, {"product": "CCCCCOC(N)=O", "reaction_energy": -36, "barrier": 349, "error": 3}, {"product": "CCCCCO.N=C=O", "reaction_energy": 68, "barrier": 359, "error": 3, "type": "loss of isocyanic acid"}, {"product": "N[C@]1(O)CC[C@H]1CCO", "reaction_energy": 119, "barrier": 364, "error": 3}, {"product": "C=O.CCCCC(N)=O", "reaction_energy": 76, "barrier": 388, "error": 3, "type": "loss of formaldehyde"}]}